Computed reactions, easiest found (gas phase, electronic energies; reactants and products apart; closed-shell steps only; machine-learned potential)

reactant: C[C@@H]1S[C@H](N)S1.N=C(N)C(O)F
product: C[C@@H]1S[C@@](N)(C(N)(N)[C@H](O)F)S1
barrier: 63 ± 1 kcal/mol
reaction energy: -5 ± 1 kcal/mol

* * *

reactant: C=C(C)C(C)(C)C(C)(O)N=O
product: C=C(C)C(C)(C)C(C)([O-])[NH+]=O
barrier: 41 ± 1 kcal/mol
reaction energy: 31 ± 1 kcal/mol

reactant: C=C(C)C(C)(C)C(C)(O)N=O
product: C=C(C)C(C)(C)C(=C)N=O.O
barrier: 75 ± 1 kcal/mol
reaction energy: 19 ± 1 kcal/mol

reactant: C=C(C)C(C)(C)C(C)(O)N=O
product: C=C(C)C(C)(C)N(O)C(C)=O
barrier: 76 ± 2 kcal/mol
reaction energy: -20 ± 1 kcal/mol

reactant: C=C(C)C(C)(C)C(C)(O)N=O
product: C[C@H]1CO[C@](C)(N=O)C1(C)C
barrier: 80 ± 1 kcal/mol
reaction energy: -10 ± 1 kcal/mol

reactant: C=C(C)C(C)(C)C(C)(O)N=O
product: C.C=C(C)C(C)(C)C(=O)N=O
barrier: 94 ± 1 kcal/mol
reaction energy: 15 ± 2 kcal/mol